Calculated reaction energies (gas phase, electronic energies; reactants and products apart; ±0.6 kcal/mol)

# CC1NSCO1.ClC1=C2CC12Cl

| product | reaction energy (kcal/mol) | kind |
|---|---|---|
| ClC1=C(Cl)[C@@H](C[C@H]2NSCO2)C1 | -73 |  |

# C/C=C(/Br)C(=N)CN

| product | reaction energy (kcal/mol) | kind |
|---|---|---|
| C=C/C(Br)=C(\N)CN | 0 | [1,5] hydrogen shift |
| CC1NC(CN)=C1Br | 15 | ring closure (ring of 4) |
| C=N.CCC(Br)=C=N | 35 |  |
| Br.CC#CC(=N)CN | 27 | loss of hydrogen bromide |
| C/C=C/Br.N#CCN | 9 |  |